Computed barriers for different R in [R]COP(=O)([O-])OC (loss of acetaldehyde) (gas phase, no zero-point energy; products in contact; closed-shell steps only; lowest routes found; from a machine-learned potential, ±3 kJ/mol)

R = methyl: CCOP(=O)([O-])OC → CC=O.CO[PH](=O)[O-]

barrier, reaction energy (kJ/mol)
cyano: 294, +157
trifluoromethyl: 298, +170
methyl: 320, +108
ethyl: 322, +106
acetamido: 327, +67
amino: 333, +32
2-hydroxyethyl: 336, +134